Easiest reactions found, calculated (electronic energies, gas phase; relative to separate molecules; products apart, ions in contact)

CCC1=C(C)CC1=C=O
- C=C(C)C(=C=C=O)CC: barrier 162 ± 2 kJ/mol; ΔE = 7 ± 2 kJ/mol
- CCC1=C(C)C=C1C=O: barrier 296 ± 2 kJ/mol; ΔE = 108 ± 2 kJ/mol
- CC[C@]12C(=O)[C@H]1C=C2C: barrier 305 ± 2 kJ/mol; ΔE = 90 ± 2 kJ/mol
- CC1CC(=C=O)C12CC2: barrier 352 ± 8 kJ/mol; ΔE = 43 ± 2 kJ/mol

* * *

C/C=C(\C#N)C(C)([SiH3])CC
- CC[C@]1(C#N)[SiH2][C@]1(C)CC: barrier 218 ± 3 kJ/mol; ΔE = 41 ± 3 kJ/mol
- C=CC(=C=N)C(C)([SiH3])CC: barrier 269 ± 3 kJ/mol; ΔE = 126 ± 3 kJ/mol
- C/C=C(\C)[SiH3].CC=C=C=N: barrier 326 ± 3 kJ/mol; ΔE = 263 ± 3 kJ/mol
- C[C@H]1CC[C@](C)([SiH3])[C@@H]1C#N: barrier 414 ± 3 kJ/mol; ΔE = -53 ± 3 kJ/mol

* * *

C[C@]12C[C@H](C=C[C@H]1F)S[SiH2]2
- C[C@]1([SiH]=S)CC=CC[C@H]1F: barrier 189 ± 3 kJ/mol; ΔE = 31 ± 3 kJ/mol
- C[C@]1([SiH2]S)C=CC=C[C@H]1F: barrier 238 ± 9 kJ/mol; ΔE = 49 ± 3 kJ/mol
- C=C1C[C@@H](S[SiH3])C=C[C@H]1F: barrier 343 ± 9 kJ/mol; ΔE = 111 ± 3 kJ/mol
- CC1=[SiH]SC(C/C=C/F)C1: barrier 391 ± 3 kJ/mol; ΔE = 187 ± 3 kJ/mol

* * *

CP(C)C.FC(F)(F)OC1CO1
- CP1(C)(C)CC(OC(F)(F)F)O1: barrier 153 ± 4 kJ/mol; ΔE = -139 ± 4 kJ/mol

* * *

CCC(Br)OBr.OCC=S
- CCC([O-])Br.OC/C=[S+]\Br: barrier 165 ± 9 kJ/mol; ΔE = 105 ± 9 kJ/mol
- OC[C@H](S)CC[C@H](Br)OBr: barrier 278 ± 3 kJ/mol; ΔE = -83 ± 3 kJ/mol

* * *

C[C@H](S)[C@@H]1CS1.S=C=C1CS1
- CC([SH+]/C([S-])=C1/CS1)C1CS1: barrier 33 ± 3 kJ/mol; ΔE = 12 ± 3 kJ/mol